Loss of acetylene, calculated reaction energy and barrier (gas phase, no zero-point energy; products apart; closed-shell steps only; ±0.6 kcal/mol)

(reaction energy, barrier; kcal/mol)
C#CC1(N)CO1>>C#C.N=C1CO1  +25.2  78.9
C=CC(BC)C(=C)C>>C#C.CBC=C(C)C  +34.5  61.9
C=CCC1=C(C)OCN1>>C#C.C=C1NCOC1C  +39.8  72.9
C=COC(=O)N(C)O>>C#C.CN(O)C(=O)O  +27.7  57.8
C=CC(C#N)OC/C=C/[SiH3]>>C#C.N=C=COC/C=C/[SiH3]  +68.5  86.3
C=CC/C=C/COCC=C>>C#C.C=CCCOCC=C  +38.3  73.5